Loss of dimethylamine, calculated (electronic energies, gas phase; products apart; closed-shell steps only; machine-learned potential, ±3 kJ/mol)

(barrier, reaction energy; kJ/mol)
C/C=C(/C)C(CO)CNC>>C=C/C(C)=C/CO.CNC  277  99
C=C(N)CC(C)(N)N(C)C>>C=C(N)CC(C)=N.CNC  214  57
C=C[SiH2]C(O)N(C)C>>C=C[SiH2]C=O.CNC  155  74
C=C(N)CC(C)(N)N(C)C>>C=C(N)CC(=C)N.CNC  284  70